Isomers by computed energy, kcal/mol (gas phase, electronic energies; best shapes found; machine-learned potential, ±0.5 kcal/mol)

isomer,energy
CCCB(C)Cl,0
CCC(C)BCl,14
CBC(Cl)CC,36
CBCCCCl,39

isomer,energy
COc1c[nH]nn1,0
COC1=NN=NC1,14
COC1C=NN=N1,29

isomer,energy
Cc1cc(N)co1,0
CC1=CC(=N)CO1,4
CO/C(C)=C\C#N,10
C=C(C)OCC#N,15
CC(=O)C1CC1=N,28
CC(=O)/C=C1\CN1,34
C=C=CC(=N)CO,34

isomer,energy
O=C(O)NC(=O)F,0
O=C(O)C(=O)NF,72
O=C(O)C1(F)NO1,78
O=C(O)/C(F)=[NH+]\[O-],83
O=C(O)ON[C]F,95
OC1(O)N2OC21F,122

isomer,energy
C[C@@]12C[C@@H](CC1=S)C(=O)O2,0
C=C1OC(=O)C(C)CC1=S,13
CC1CC2=C(CS2)OC1=O,20
CC(=O)C(=S)CC(C)=C=O,32
C=C1OC(O)=C(C)CC1=S,33
C=C(O)C(=S)CC(C)=C=O,38

isomer,energy
CC12C=C(Cl)CC1=CNC2,0
C[C@@]12C=C(Cl)[C@H]3[C@@H](NC1)[C@H]32,7
C[C@@]12CN=C[C@@]13C[C@@]3(Cl)C2,21
C=[NH+][CH-]C1=C(C)C=C(Cl)C1,28
C[C@@]12CN[C][C@@]13C[C@@H](Cl)[C@@H]23,48